[1,5] shift of a group: 12 computed examples (gas phase, no zero-point energy; closed-shell steps only; machine-learned potential)

(barrier, reaction energy; kcal/mol)
O=C=C=NC1=C2[SiH2]C2C1 → O=C=C1N=C2CC=C2[SiH2]1: 21.5 ± 2.1, -76.0 ± 0.8
ClC#CC1=C[C@H]2S[C@@H]12 → ClC1=C=C2C=CC2S1: 38.1 ± 2.1, 7.7 ± 0.6
C=C(C)C(=C=NCC=O)C#N → CC(CCC=O)=C(C#N)C#N: 40.8 ± 2.1, -28.8 ± 0.8
C=C=C=C/N=N\C(C)F → C=C=C(F)/C=N\N=C\C: 41.5 ± 0.6, -18.1 ± 0.6
C=CN=C=C(F)C(C)=S → C=CS/C(C)=C(/F)C#N: 44.2 ± 0.6, -23.2 ± 0.6
CC1=CC(O)C(C)=C1C → CC1=C(C)C(C)(O)C=C1: 49.0 ± 0.4, -0.3 ± 0.4
C[C@H]1N=CC(O)=C(S)[C@H]1S → CC1C=C(S)C(O)=CN1S: 49.2 ± 0.7, 18.9 ± 0.7
CC(=N)C1=C(P)C=CC1F → CC(=N)C1(F)C=CC=C1P: 52.9 ± 0.7, 2.6 ± 0.7
COCO/N=C\C(C)=O → COCO/C(C)=C\N=O: 60.5 ± 0.7, 21.8 ± 0.6
C=C/C(CS)=N\CC → C=N/C(=C\CC)CS: 69.8 ± 0.6, 1.4 ± 0.6
C#COC#CC=O → C#COC=C=C=O: 72.4 ± 0.3, -23.4 ± 0.3
C=CN=C=C(F)C(C)=S → CC(=S)C#C/N=C\CF: 81.2 ± 0.6, 5.7 ± 0.6